Lowest calculated barriers found (gas phase, no zero-point energy; reactants and products apart; machine-learned potential)

Start: C=C(CS)CS

| product | barrier (eV) | reaction energy (eV) | kind |
|---|---|---|---|
| CC1(CS)CS1 | 2.29 ± 0.02 | -0.21 ± 0.02 |  |
| C=CCS.C=S | 2.59 ± 0.09 | 1.31 ± 0.02 |  |
| SC[C@H]1C[C@H]1S | 3.33 ± 0.09 | 0.34 ± 0.02 |  |
| C/C(=C/S)CS | 3.36 ± 0.02 | -0.08 ± 0.02 | [1,3] hydrogen shift |
| C=C(C=S)CS.[H][H] | 3.77 ± 0.02 | 1.39 ± 0.02 | loss of hydrogen |

---

Start: C/C(S)=N\O.C/C=C(/C)N1NN1C

| product | barrier (eV) | reaction energy (eV) | kind |
|---|---|---|---|
| C/C(S)=N\O.C=NN(N)/C(C)=C\C | 1.70 ± 0.04 | -1.13 ± 0.04 |  |

---

Start: OC[Si@]1(Cl)SC[C@H]1Cl

| product | barrier (eV) | reaction energy (eV) | kind |
|---|---|---|---|
| C=CCl.OC[Si](=S)Cl | 1.54 ± 0.02 | 1.21 ± 0.02 | retro-[2+2] cycloaddition |
| O[Si@]1(Cl)CSC[C@H]1Cl | 1.98 ± 0.03 | -1.64 ± 0.02 |  |
| O[Si@@]1(Cl)C[C@H](Cl)CS1 | 2.24 ± 0.02 | -2.51 ± 0.02 |  |
| ClCCS[Si]1(Cl)CO1 | 2.58 ± 0.02 | -0.11 ± 0.02 |  |
| Cl.OC[Si]1(Cl)C=CS1 | 2.87 ± 0.02 | 0.73 ± 0.02 | loss of hydrogen chloride |
| C=C[Si](Cl)(CO)SCl | 3.09 ± 0.09 | 0.41 ± 0.02 |  |
| O/C=[Si](/Cl)C(Cl)CS | 3.38 ± 0.02 | 2.37 ± 0.02 |  |